Calculated relative energies of isomers, kcal/mol (gas phase, no zero-point energy; best shapes found; machine-learned potential)

isomer,energy
C#CC#CC1=C(C)CCO1,0.0
C#CC#CC(=O)/C(C)=C\C,1.9 ± 0.4
C#CC=C=C1OCCC1=C,8.1 ± 0.4
C#CC#C[C@]12C[C@H]1CCO2,15.5 ± 0.4
CC12C=C=C=C=C1OCC2,54.7 ± 0.4
C#C[C-]=C=C1[OH+]CC=C1C,66.0 ± 0.4

---

isomer,energy
CC(=O)C1=NCN1C,0.0
C=C(O)C1=NCN1C,7.2 ± 0.6
C=C([O-])C1=[N+](C)CN1,27.3 ± 0.6

---

isomer,energy
O=COC(=C=S)/C(O)=N\O,0.0
O=NC1=C(C(O)=S)OCO1,13.7 ± 0.7
O=NC1(O)OCOC1=C=S,28.7 ± 0.7
O=NC(=O)C(=C=S)OCO,30.1 ± 2.1
O=NC(=O)OCOC=C=S,34.0 ± 0.7

---

isomer,energy
BCN=C=C(OC)SC,0.0
BCN(C#COC)SC,30.1 ± 0.7
CO[C]C1BCN1SC,37.7 ± 0.7

---

isomer,energy
C=C(C)C(N)(S)CBr,0.0
CC1(C)NC1(S)CBr,6.7 ± 0.6
C=C(C)C([NH3+])([S-])CBr,14.1 ± 0.6
C=C(C)C([NH3+])(S)[CH-]Br,56.4 ± 0.6

---

isomer,energy
O/C=N/CF,0.0
C=NC(O)F,5.6 ± 0.3
OC/N=C\F,8.6 ± 0.3
CN1OC1F,50.2 ± 0.3

---

isomer,energy
CC1=[O+]CC(C)(O)C1,0.0
C/[O+]=C(/C)CC(C)=O,12.8 ± 0.3
C=C(CC(C)=[OH+])OC,17.5 ± 0.3
COCC1=[O+]C(C)C1,39.1 ± 0.3

---

isomer,energy
C[C@]1(Cl)CC(=O)ON[C@@]1(F)Br,0.0
C[C@]1(Cl)C=C(O)ON[C@@]1(F)Br,16.5 ± 0.8
C[C@]1(Cl)C[C@@]2(O)ON2[C@@]1(F)Br,19.6 ± 0.8
CC(Cl)(CC(=O)Br)/C(F)=[NH+]\[O-],19.7 ± 0.8
C=C(O)ONC(F)(Br)C(=C)Cl,39.8 ± 0.8

---

isomer,energy
CC1=C(NC=O)CC1,0.0
C=C(C)C(=C)/N=C/O,3.8 ± 0.6
CC1=C(/N=C/O)CC1,9.3 ± 0.6
CC1=CC/C1=N\CO,21.8 ± 0.6
C=C1CC/C1=N/CO,23.6 ± 0.6
C[C@]12CCC1=N[C@@H]2O,47.7 ± 0.6

---

isomer,energy
C=C(ONC)C(C)(C)O,0.0
COC(C)(C)C1(C)NO1,4.8 ± 0.6
C=C(ON)C(C)(C)OC,7.6 ± 0.6